Lowest calculated barriers found (gas phase, no zero-point energy; reactants and products apart; ±0.6 kcal/mol)

Reactions of C=C(OCC)OC(C)=S
  CCOC(=O)CC(C)=S   activation energy 38 kcal/mol   reaction energy -28 kcal/mol
  C=C.CC(=O)OC(C)=S   activation energy 42 kcal/mol   reaction energy -3 kcal/mol
  C=C=S.CCOC(C)=O   activation energy 48 kcal/mol   reaction energy -2 kcal/mol
  C#COCC.CC(=O)S   activation energy 51 kcal/mol   reaction energy 34 kcal/mol
  C=C=O.CCOC(C)=S   activation energy 51 kcal/mol   reaction energy 3 kcal/mol
  C=C(S)OC(=C)OCC   activation energy 62 kcal/mol   reaction energy 12 kcal/mol

Reactions of CCCC(C)(N)CC(=S)CC
  C=C(S)CC.CCCC(C)=N   activation energy 32 kcal/mol   reaction energy 19 kcal/mol
  CCC.CCC(=S)CC(C)=N   activation energy 101 kcal/mol   reaction energy 14 kcal/mol

Reactions of CCOPNC.N#CC(=N)CN
  CCOPN(C)C(N)(C#N)CN   activation energy 50 kcal/mol   reaction energy -15 kcal/mol